Calculated reactions, lowest barriers found (gas phase, electronic energies; reactants and products apart; from a machine-learned potential)

reaction, reaction energy, barrier (kcal/mol)
CC(=O)OC(=O)Cc1ccco1.[N-]=[N+]=N -> CC(=O)O.[N-]=[N+]=NC(=O)Cc1ccco1 | -7.0 ± 1.1 | 29.0 ± 1.1
CC(=O)OC(=O)Cc1ccco1.[N-]=[N+]=N -> CC1(OC(=O)Cc2ccco2)NN=NO1 | 8.2 ± 1.1 | 29.5 ± 1.1
CC(=O)OC(=O)Cc1ccco1.[N-]=[N+]=N -> CC(=O)OC1(Cc2ccco2)N=NNO1 | 23.3 ± 1.1 | 40.2 ± 1.1
CC(=O)OC(=O)Cc1ccco1.[N-]=[N+]=N -> CC(=O)OC(=O)N(Cc1ccco1)N=N | -6.2 ± 1.1 | 66.3 ± 1.1
Br.CC(=O)OC(=O)CN(C)C -> CC(=O)Br.CN(C)CC(=O)O | -3.2 ± 0.8 | 11.4 ± 0.8
Br.CC(=O)OC(=O)CN(C)C -> C.CN(C)CC(=O)OC(=O)Br | 8.7 ± 0.8 | 71.5 ± 0.8
Br.CC(=O)OC(=O)CS -> CC(=O)O.O=C(Br)CS | -3.1 ± 0.6 | 8.7 ± 0.6
Br.COCC(=O)OC(C)=O -> CC(=O)Br.COCC(=O)O | -3.0 ± 0.7 | 11.3 ± 0.7
Br.COCC(=O)OC(C)=O -> COCC(O)(Br)OC(C)=O | -6.0 ± 0.7 | 25.6 ± 0.7
Br.CC(=O)OC(=O)Cc1ccc(F)cc1 -> CC(=O)OC(=O)CC1(Br)C=CC(F)=CC1 | 14.7 ± 1.1 | 43.7 ± 1.1
Br.CC(=O)OC(=O)Cc1ccc(F)cc1 -> C.O=C(Br)Cc1ccc(F)cc1.O=C=O | -9.9 ± 1.1 | 67.7 ± 1.1
Br.CC(=O)OC(=O)CC(C)C -> CC(C)CC(=O)OC(C)(O)Br | -3.0 ± 0.8 | 16.1 ± 0.8
Br.CC(=O)OC(=O)CC(C)C -> CC(=O)Br.CC(C)CC(=O)O | -3.9 ± 0.8 | 21.4 ± 0.8
Br.CC(=O)OC(=O)Cc1ccco1 -> CC(=O)O.O=C(Br)Cc1ccco1 | -2.3 ± 0.9 | 11.2 ± 0.9
Br.CC(=O)OC(=O)Cc1ccco1 -> CC(=O)OC(O)(Br)Cc1ccco1 | -5.9 ± 0.9 | 25.1 ± 0.9
Br.CC(=O)OC(=O)Cc1ccco1 -> CC(=O)Br.O=C(O)Cc1ccco1 | -2.0 ± 0.9 | 29.2 ± 0.9
Br.CC(=O)OC(C)=O -> CC(=O)OC(C)(O)Br | -7.3 ± 0.6 | 22.9 ± 0.6
Br.CC(=O)OC(=O)CCC(=O)O -> CC(=O)OC(=O)CCC(O)(O)Br | 5.9 ± 0.9 | 21.8 ± 0.8
Br.CC(=O)OC(=O)CCC(=O)O -> CC(=O)O.O=C(O)CCC(=O)Br | -3.7 ± 0.9 | 22.3 ± 0.8
Br.CC(=O)OC(=O)CCC(=O)O -> CC(=O)Br.O=C(O)CCC(=O)O | -2.5 ± 0.8 | 22.9 ± 0.8
Br.CC(=O)OC(=O)CCC(=O)O -> CC(=O)OC(=O)CCC(=O)Br.O | 8.4 ± 0.8 | 27.9 ± 0.8
COc1ccc(CC(=O)OC(C)=O)cc1.Cl -> COc1ccc(CC(O)(Cl)OC(C)=O)cc1 | -5.7 ± 1.1 | 28.6 ± 1.1
COc1ccc(CC(=O)OC(C)=O)cc1.Cl -> COC1=C[C@H](Cl)[C@@H](CC(=O)OC(C)=O)C=C1 | 13.7 ± 1.1 | 43.7 ± 1.2
COCC(=O)OC(C)=O.Cl -> COCC(O)(Cl)OC(C)=O | -4.8 ± 0.7 | 25.1 ± 0.7
COCC(=O)OC(C)=O.Cl -> CC(=O)Cl.COCC(=O)O | -1.8 ± 0.7 | 27.6 ± 0.7
CC(=O)OC(=O)CCc1ccccc1.Cl -> CC(=O)OC(O)(Cl)CCc1ccccc1 | -6.7 ± 1.1 | 23.5 ± 1.1